Loss of carbon dioxide: 4 computed examples (gas phase, electronic energies; products apart; closed-shell steps only; ±2 kJ/mol)

barrier, reaction energy in kJ/mol
- C=NC(=O)O → C=N.O=C=O: 147, -26
- CCC1CN1C(=O)O → CCC1CN1.O=C=O: 147, -6
- C#CC(CS)C(=O)O → C=C=CCS.O=C=O: 183, -32
- CC[C@@H]1C[C@@H](OC)[C@@H]1C(=O)O → CC[C@H]1C[C@H](OC)C1.O=C=O: 336, -9